Computed reactions and their energies (gas phase, no zero-point energy; reactants and products apart; closed-shell steps only; ±0.7 kcal/mol)

reaction, reaction energy (kcal/mol)
CN=[N+]=[N-].FC(F)(F)c1ccc(CBr)cc1 >> CN1N=N[C@]2(CBr)C=CC(C(F)(F)F)=C[C@H]12  3.6
CN=[N+]=[N-].FC(F)(F)c1ccc(CBr)cc1 >> CN1N=N[C@]2(C(F)(F)F)C=CC(CBr)=C[C@H]12  4.4
CN=[N+]=[N-].FC(F)(F)c1ccc(CBr)cc1 >> CN1N=N[C@H]2C=C(C(F)(F)F)C=C[C@]21CBr  5.5
C#CCBr.CN=[N+]=[N-] >> Cn1nncc1CBr  -71.8
C#CCBr.CN=[N+]=[N-] >> CN[N+](=[N-])C=C=CBr  19.2
COO.O=C(O)CCBr >> COOC(O)(O)CCBr  -3.3
C=COC.Cc1ccc(CBr)cc1 >> CO[C@H]1C[C@@]2(CBr)C=C[C@]1(C)C=C2  3.5
C=COC.Cc1ccc(CBr)cc1 >> CO[C@H](C)[C@H]1C=C(C)C=C/C1=C\Br  7.3
C=COC.Cc1ccc(CBr)cc1 >> CO/C=C\[C@@]1(CBr)C=C[C@H](C)C=C1  15.4
C=CCCBr.C=COC >> COCCC/C=C\CBr  -22.6
C=CCCBr.C=COC >> COC(C)C/C=C/CBr  -24.3
C=CCCBr.C=COC >> COCCC/C=C/CBr  -20.6
C=CCCBr.C=COC >> C=C(CCCCBr)OC  -28.4
C=CCCBr.C=COC >> C=C(CCBr)CCOC  -21.8
C=COC.COc1ccc(CBr)cc1 >> COC1=C[C@H]2C(CBr)=C[C@@H]1C[C@H]2OC  -0.1
BrCc1cccs1.C=COC >> CO[C@H]1C[C@@]2(CBr)C=C[C@@H]1S2  -6.9
BrCc1cccs1.C=COC >> CO[C@H]1C[C@]2(CBr)C=C[C@H]1S2  -6.0
BrCc1cccs1.C=COC >> CO[C@H](C)[C@H]1C=CS/C1=C\Br  -4.5
BrCc1cccs1.C=COC >> COCCC1C=CS/C1=C\Br  -2.9
BrCc1cccs1.C=COC >> C=C(OC)C1(CBr)C=CCS1  -4.8
C=COC.FC(F)(F)OCBr >> COC(Br)CCOC(F)(F)F  -30.8
C=COC.FC(F)(F)OCBr >> COC(CCBr)OC(F)(F)F  -33.4
C=COC.FC(F)(F)OCBr >> CO[C@H](C)[C@H](Br)OC(F)(F)F  -25.1
C=COC.FC(F)(F)OCBr >> COCCC(Br)OC(F)(F)F  -23.2
C=COC.CC(C)(C)CBr >> CO[C@H](C)[C@H](Br)C(C)(C)C  -19.0
C=COC.CC(C)(C)CBr >> CO[C@H](C)[C@@H](Br)C(C)(C)C  -18.1
C=COC.CC(C)(C)CBr >> COC(C)CC(C)(C)CBr  -18.0
C=COC.CC(C)(C)CBr >> C=CO.CCC(C)(C)CBr  -8.7
C=COC.CC(C)(C)CBr >> C=CO.CC(Br)C(C)(C)C  -10.0
C=COC.N#CCBr >> COC(C)N=C=CBr  2.7
C=COC.N#CCBr >> COCCN=C=CBr  9.7
C=COC.N#CCBr >> COC1CC(CBr)=N1  -4.8
C=COC.N#CCBr >> C=COC.N=C=CBr  26.1
C=COC.N#CCBr >> C/N=C(/CBr)CC=O  -22.1
C=CCBr.C=COC >> COC(C)C/C=C\Br  -22.5
C=CCBr.C=COC >> COCCC/C=C/Br  -19.5
C=CCBr.C=COC >> COC(C)C/C=C/Br  -21.4
C=CCBr.C=COC >> COCCC/C=C\Br  -20.1
C=CCBr.C=COC >> CO[C@@H]1C[C@H](CBr)C1  -21.4
C=COC.C[Si](C)(C)CBr >> C=CC.CO[Si](C)(C)CBr  -26.8
C=COC.C[Si](C)(C)CBr >> COC(CCBr)[Si](C)(C)C  -16.4
C=COC.C[Si](C)(C)CBr >> COCCC(Br)[Si](C)(C)C  -21.2